Calculated reactions and barriers (gas phase, electronic energies; relative to the pair in contact; products in contact; closed-shell steps only; machine-learned potential)

Clc1ccc(CN=[C:1]=[N-:2])cc1.[FH:3] → Clc1ccc(C/N=[C:1](/[NH-:2])[F:3])cc1 (addition): broken H4–F3; formed C1–F3, N2–H4; barrier 26.7 ± 0.8 kcal/mol, ΔE +17.5 ± 0.8 kcal/mol

[FH:3].[N-]=[C:2]=[N:1]Cc1ccc(Cl)cc1 → Clc1ccc(C[NH:1][F:3])cc1.N#[C-:2] (exchange): broken N1–C2, H4–F3; formed N1–H4, N1–F3; barrier 88.5 ± 0.8 kcal/mol, ΔE +63.5 ± 0.8 kcal/mol

C(=NCc1cc[c:2]([Cl:3])[cH:4][cH:5]1)=[N-:1].[FH:6] → C(=NCC(/C=C\[C:2]#[CH:4])=[CH:5]/[F:6])=[NH:1].[Cl-:3] (exchange): broken C2–Cl3, C4–C5, H7–F6; formed N1–H7, C5–F6; barrier 115.5 ± 0.8 kcal/mol, ΔE +66.2 ± 0.8 kcal/mol


CC(=O)N[CH2:1]C(=O)OO.[O-][N+]([O-])=[CH2:2] → CC(=O)N/[CH:1]=C(\[O-])OO.O=[N+]([O-])[CH3:2] (hydrogen transfer between molecules): broken C1–H3; formed H3–C2; barrier 26.2 ± 0.9 kcal/mol, ΔE +10.3 ± 0.9 kcal/mol

C=[N+:2]([O-])[O-:3].CC(=O)[NH:1]CC(=O)OO → C=[NH+:2][O-].CC(=O)[N:1](CC(=O)OO)[O-:3] (exchange): broken N1–H4, N2–O3; formed N1–O3, H4–N2; barrier 65.4 ± 0.9 kcal/mol, ΔE +24.4 ± 0.9 kcal/mol


CC/C=[O+]/c1ccc[cH:1][cH:2]1.[OH2:3] → CC/C=[O+]/C1=CC=C[CH2:1][CH:2]1[OH:3] (addition): broken O3–H4; formed C1–H4, C2–O3; barrier 82.2 ± 0.6 kcal/mol, ΔE +29.9 ± 0.5 kcal/mol